O=C=NCCCO with 8 partners: lowest calculated barriers found (electronic energies, gas phase; relative to separate molecules; ±3 kJ/mol)

barrier and reaction energy in kJ/mol
acetic acid → CC(=O)OC(=O)NCCCO   45   -58
vinyl alcohol → O=CC/C(O)=N/CCCO   86   -63
silane → O=CN([SiH3])CCCO   131   -153
cyclopentadiene → O=C(/N=C\CCO)C1CC=CC1   138   -36
nitrone → C=[N+]([O-])C/C(O)=N\CCCO   159   -6
2-methoxybutadiene → C=C=C(CC(=O)NCCCO)OC   170   -19
ammonia → N/C(O)=N\CCCO   170   -28
hydrogen cyanide → C=NC(=O)/N=C/CCO   182   22